Calculated relative energies of isomers, kcal/mol (electronic energies, gas phase; best shapes found; machine-learned potential)

CC(C)=N/C(C)=C/CC=N  0.0
C=C(C)N/C(C)=C/CC=N  4.6 ± 0.7
C=C(C)NC(=C)/C=C\CN  12.7 ± 0.7
C=C(C)NC(=C)[C@@H]1C[C@@H]1N  13.4 ± 0.7

---

C=CC(O)C#CC(C)=O  0.0
CC1=C2/C(=C\O)C2CO1  29.6 ± 0.4
CC1=C=C2[C@@H](CO1)[C@H]2O  42.8 ± 0.4

---

C=N/C=C(\C)C(C)=S  0.0
C=NC1SC/C1=C\C  8.4 ± 0.6
C=N[C@@H]1S[C@@H](C)C1=C  10.7 ± 0.6

---

O=CCC(=O)C=O  0.0
O=C1CC(O)C1=O  10.8 ± 0.3
O=C1C=CC1OO  76.9 ± 0.3
O=C1C[C@@H]2OO[C@H]12  87.2 ± 0.3

---

C=C1CNBOC1=C  0.0
BN1CC(=C)C(=C)O1  78.6 ± 0.6
C=C1CN2[BH2-][O+]2C1=C  101.0 ± 0.6
CC1=C2CBN(C1)O2  128.4 ± 0.6

---

C=C(CC)/C(C#N)=C/C  0.0
C=C(CC)/C(C#N)=C\C  4.2 ± 0.6
CCC1=C(C#N)C(C)C1  6.7 ± 0.6
C=CCC(=C=C=N)CC  44.1 ± 0.6